Calculated reaction energies (gas phase, electronic energies; products apart; closed-shell steps only; machine-learned potential, ±0.6 kcal/mol)

{"reactant": "CC1(C)CCC(N)=C1Br", "reactions_kcal_mol": [{"product": "C=C(C)CC/C(N)=C/Br", "reaction_energy": 20.6}, {"product": "CC1CCC(N)=C(Br)C1", "reaction_energy": -1.1}]}

{"reactant": "CN[C@]12CN1[C@H](C=S)N2", "reactions_kcal_mol": [{"product": "CNC(=N)C/N=C/C=S", "reaction_energy": -38.2}, {"product": "CNC1=NC1.N=CC=S", "reaction_energy": 9.5, "type": "retro-[2+2] cycloaddition"}]}

{"reactant": "C=C(O)/C=C(\\C=O)CN", "reactions_kcal_mol": [{"product": "NCC1C=C(O)CC1=O", "reaction_energy": -17.4}]}